Reactions found by calculation (gas phase, electronic energies; relative to separate molecules; products apart, ions in contact; closed-shell steps only)

reactant: C[C@@H](NN)[C@H:2]([CH3:1])[F:3]
product: CC(NN)[CH:2]=[CH2:1].[FH:3]
bonds: broken C1–H4, C2–F3; formed F3–H4
barrier: 2.47 ± 0.02 eV
reaction energy: 0.71 ± 0.02 eV

reactant: C[C@H:1]([F:2])[C@@H:3](C)NN
product: C/[CH:1]=[C:3](/C)NN.[FH:2]
bonds: broken C1–F2, C3–H4; formed F2–H4
barrier: 2.74 ± 0.02 eV
reaction energy: 0.52 ± 0.02 eV

reactant: C[C@H:1](F)[C@@H:2](C)[NH:3]N
product: C/[CH:2]=[N:3]/N.C[CH2:1]F
bonds: broken C1–C2, N3–H4; formed C1–H4
barrier: 4.47 ± 0.02 eV
reaction energy: 0.63 ± 0.02 eV


reactant: CSCC(=O)[PH2:3].N[N:1]=C=[CH:2]CO
product: CSCC(=O)[PH:3][CH:2]([C][NH:1]N)CO
bonds: broken P3–H4; formed N1–H4, C2–P3
barrier: 1.55 ± 0.04 eV
reaction energy: 0.05 ± 0.04 eV

reactant: CSC[C:2](P)=[O:3].NN=C=CC[OH:1]
product: CSC[C:2](P)([O:1]CC=C=NN)[OH:3]
bonds: broken O1–H4; formed O1–C2, H4–O3
barrier: 1.56 ± 0.04 eV
reaction energy: -0.27 ± 0.04 eV

reactant: CSC[C:3](P)=[O:4].NN=[C:1]=C[CH2:2]O
product: CSC[C:3](P)([C:1](/C=[CH:2]/O)=N/N)[OH:4]
bonds: broken C2–H5; formed C1–C3, H5–O4
barrier: 1.59 ± 0.04 eV
reaction energy: -1.19 ± 0.04 eV

reactant: CS[CH2:2]C(=O)P.NN=[C:1]=CCO
product: CS/[CH:2]=C(\[O-])P.[NH2+]=N/[CH:1]=C\CO
bonds: broken C2–H3; formed C1–H3
barrier: 1.64 ± 0.04 eV
reaction energy: 0.81 ± 0.09 eV


reactant: C[CH:3]=C(O)[OH:4].ClC1C[S:1][CH2:2]1
product: C[C@H:3](C(O)=[O:4])[CH2:2][C@H](Cl)C[SH:1]
bonds: broken S1–C2, O4–H5; formed S1–H5, C2–C3
barrier: 1.67 ± 0.03 eV
reaction energy: -2.09 ± 0.03 eV